Calculated reaction energies (gas phase, no zero-point energy; ±0.6 kcal/mol)

Reactions of O=C=C(F)[C@@]1(F)C[C@@H]1O
1. O=C1C(F)=C(F)CC1O; ΔE = -45.6 kcal/mol  ([1,3] shift of a group)
2. O=C1CC(O)C(F)=C1F; ΔE = -45.0 kcal/mol  ([1,3] shift of a group)
3. O=C(F)/C(F)=C1/CC1O; ΔE = -22.5 kcal/mol  ([1,3] shift of a group)
4. C=C(O)/C(F)=C(/F)C=O; ΔE = -27.5 kcal/mol
5. CC(F)(C=O)C(F)=C=O; ΔE = -20.0 kcal/mol